[R]C=NC with hydrogen chloride: computed barriers for 5 substituents R (gas phase, no zero-point energy; reactants and products apart; closed-shell steps only; lowest routes found; from a machine-learned potential, ±0.4 kcal/mol)

R = methyl: C/C=N/C.Cl → C/N=C(/C)Cl.[H][H]

| R | barrier relative to R = H (kcal/mol) | reaction energy (kcal/mol) |
|---|---|---|
| H | 0.0 | 12.2 |
| methoxycarbonyl | 3.9 | 16.1 |
| trifluoromethyl | 9.9 | 16.3 |
| methyl | -7.7 | 11.3 |
| hydroxymethyl | -0.3 | 12.7 |
(R = H: 65.6 kcal/mol)